Calculated reaction path (gas phase, no zero-point energy; ±3 kJ/mol)

O=CC(Cc1ccco1)c1ccco1 → O[C@H]1[C@H]2C=COC2=C[C@H]1c1ccco1

Reactant (Å):
C 0.205 0.217 0.854
C -0.152 -0.211 -0.567
C -1.638 -0.468 -0.739
O -2.412 -0.592 0.176
C -0.274 1.591 1.162
C -0.669 2.644 0.402
C -0.987 3.705 1.313
C -0.758 3.212 2.552
O -0.323 1.923 2.481
C 0.555 -1.457 -0.985
C 0.359 -2.768 -0.692
C 1.391 -3.491 -1.373
C 2.126 -2.562 -2.030
O 1.631 -1.314 -1.808
H -0.241 -0.483 1.561
H 1.288 0.161 0.979
H 0.131 0.566 -1.282
H -1.968 -0.581 -1.785
H -0.733 2.674 -0.671
H -1.340 4.690 1.074
H -0.860 3.619 3.540
H -0.420 -3.166 -0.064
H 1.558 -4.553 -1.374
H 2.987 -2.618 -2.669

Transition state (Å), 272 kJ/mol above it:
C 0.701 0.291 0.992
C 0.413 0.075 -0.500
C -1.122 0.340 -0.386
O -1.627 -0.432 0.513
C 0.161 1.554 1.276
C -0.725 2.135 0.319
C -1.584 2.994 1.132
C -1.158 2.887 2.399
O -0.082 2.020 2.515
C 0.733 -1.290 -0.992
C 0.329 -2.539 -0.643
C 1.022 -3.442 -1.513
C 1.788 -2.673 -2.322
O 1.627 -1.356 -2.023
H -0.529 -0.322 1.218
H 1.526 -0.158 1.525
H 0.903 0.799 -1.154
H -1.741 0.600 -1.239
H -0.364 2.465 -0.645
H -2.384 3.628 0.791
H -1.468 3.345 3.320
H -0.387 -2.775 0.123
H 0.952 -4.516 -1.534
H 2.471 -2.892 -3.122

Product (Å), at +68 kJ/mol:
C 1.103 0.541 0.826
C 0.586 0.190 -0.566
C -0.896 0.690 -0.497
O -1.753 -0.226 0.142
C 0.368 1.560 1.264
C -0.719 1.983 0.318
C -1.711 2.515 1.312
C -1.079 2.626 2.484
O 0.229 2.154 2.492
C 0.758 -1.226 -0.985
C 0.234 -2.416 -0.590
C 0.837 -3.419 -1.416
C 1.681 -2.764 -2.247
O 1.651 -1.428 -2.002
H -1.502 -0.258 1.071
H 1.896 0.020 1.335
H 1.098 0.796 -1.322
H -1.312 0.850 -1.489
H -0.384 2.775 -0.365
H -2.712 2.858 1.117
H -1.405 3.032 3.427
H -0.508 -2.556 0.173
H 0.656 -4.479 -1.395
H 2.340 -3.082 -3.032

Bond lengths, start to saddle to product (Å; atoms in order): C1-H15 1.09, 1.39, 2.74; C3-C6 3.45, 1.97, 1.54; O4-H15 2.58, 1.31, 0.96


C[C@@]1(/N=N/C(=S)Cl)C[C@H]1O → CC1=NN(C(=S)Cl)C(O)C1 ([1,3] shift of a group)

Reactant (Å):
C 0.072 1.157 1.597
C 0.189 0.267 0.396
N -0.590 0.709 -0.709
N -0.394 0.074 -1.769
C -1.217 0.476 -2.855
S -1.401 -0.498 -4.124
Cl -1.962 2.033 -2.740
C 1.462 -0.523 0.144
C 0.263 -1.258 0.582
O 0.278 -1.778 1.865
H 0.529 2.127 1.401
H 0.571 0.703 2.449
H -0.975 1.318 1.850
H 1.765 -0.629 -0.886
H 2.238 -0.382 0.883
H -0.280 -1.819 -0.170
H -0.628 -1.945 2.137

Transition state (Å), 81 kJ/mol above it:
C 0.149 1.437 1.683
C 0.151 0.718 0.380
N -0.775 0.856 -0.497
N -0.883 -0.086 -1.422
C -1.505 0.216 -2.569
S -1.650 -0.867 -3.795
Cl -2.170 1.838 -2.733
C 1.309 -0.298 0.106
C 0.632 -1.544 0.317
O 0.493 -1.986 1.555
H 1.079 1.988 1.825
H 0.062 0.723 2.505
H -0.692 2.123 1.724
H 1.609 -0.188 -0.934
H 2.109 -0.117 0.820
H 0.106 -2.041 -0.488
H -0.101 -2.742 1.576

Product (Å), at -210 kJ/mol:
C 0.686 2.010 1.561
C 0.318 0.914 0.631
N -0.777 0.944 -0.036
N -0.827 -0.216 -0.803
C -1.811 -0.509 -1.655
S -1.921 -1.935 -2.468
Cl -2.980 0.748 -1.857
C 1.167 -0.300 0.382
C 0.290 -1.147 -0.528
O -0.131 -2.283 0.155
H 1.617 2.480 1.244
H 0.847 1.613 2.563
H -0.101 2.758 1.592
H 2.114 -0.024 -0.082
H 1.381 -0.842 1.302
H 0.742 -1.403 -1.486
H -0.691 -2.775 -0.465

Bond lengths, start to saddle to product (Å; atoms in order): C2-C9 1.54, 2.31, 2.36; N4-C9 2.78, 2.73, 1.48